[R]C(CCl)OC(C)=O (loss of acetic acid): calculated barriers for 6 substituents R (gas phase, no zero-point energy; products apart; closed-shell steps only; lowest routes found; ±0.6 kcal/mol)

R = fluoro: CC(=O)OC(F)CCl → CC(=O)O.F/C=C/Cl

barrier relative to R = H, reaction energy (kcal/mol)
- carbamoyl  3  15
- 4-methylphenyl  -4  14
- chloro  3  18
- fluoro  3  24
- H  0  16
- methylthio  -6  16
(R = H: 54 kcal/mol)